Calculated reactions, lowest barriers found (gas phase, no zero-point energy; reactants and products apart; closed-shell steps only; ±0.6 kcal/mol)

**C#CC(F)N(C)CO**
  C#CC(F)NC.C=O   barrier 44.6 kcal/mol, ΔE +21.2 kcal/mol
  C/N=C\O.C=C=CF   barrier 47.7 kcal/mol, ΔE +13.8 kcal/mol
  C=C1OCN(C)C1F   barrier 62.2 kcal/mol, ΔE -26.1 kcal/mol
  CN1COC=CC1F   barrier 81.1 kcal/mol, ΔE -31.9 kcal/mol

---

**CN(O)C(=O)Br.F/N=C1\COO1**
  CN(O)C(O)(Br)N(F)C1=COO1   barrier 48.7 kcal/mol, ΔE +15.7 kcal/mol